Reactions found by calculation (gas phase, no zero-point energy; products apart; from a machine-learned potential, ±0.017 eV)

C=C[CH:1](CC)[C:2](=O)[O:3]C=[O:4]>>C(=[O:3])[OH:4].C=C[C:1](CC)=[C:2]=O
broken C1-H5, C2-O3; formed O4-H5
Ea = 1.84 eV   ΔE +0.89 eV

CC[CH:2](C=[CH2:1])[C:3](=O)[O:4][CH:5]=O>>CC/[CH:2]=C\[CH2:1][CH:5]=O.O=[C:3]=[O:4]
broken C2-C3, O4-C5; formed C1-C5
Ea = 2.21 eV   ΔE -0.36 eV

O=COC(=O)[CH:2](C=[CH2:1])[CH2:3][CH3:4]>>O=COC(=O)/[CH:2]=C/[CH3:1].[CH2:3]=[CH2:4]
broken C2-C3, C4-H5; formed C1-H5
Ea = 2.41 eV   ΔE +1.00 eV

C=C[CH:1](CC)C(OC=O)=[O:2]>>C=C/[C:1](CC)=C(/OC=O)[OH:2]
broken C1-H3; formed O2-H3
Ea = 3.17 eV   ΔE +0.46 eV